Ring opening: 14 computed examples (gas phase, no zero-point energy)

reaction energy, barrier in kcal/mol
- CCCCC1(OC)CN1C → [CH2-]/[N+](C)=C(\CCCC)OC: 24.2 ± 0.7, 43.0 ± 0.7
- C=C=C=C1C=CC1(C)N → C=C=C=C=C/C=C(/C)N: -7.6 ± 0.7, 37.0 ± 0.7
- C=N[C@@]1(C[Si@@H](N)O)C=CC1 → C=C/C=C(\C[SiH](N)O)N=C: -15.7 ± 0.7, 32.8 ± 0.7
- C[C@@H]1C=C[C@H]1CN → C/C=C\C=C/CN: -9.8 ± 0.5, 41.7 ± 0.5
- FC1=C([SiH3])C2CC=C12 → C=CC1=CC([SiH3])=C1F: -9.1 ± 0.6, 28.0 ± 0.7
- CC1=C2CCC(O2)S1 → CC1=C([O-])CCC=[S+]1: -25.9 ± 0.6, 49.6 ± 2.1
- CN1C(=S)C1(C)S → C/N=C(\[S-])C(C)=[SH+]: 9.5 ± 2.1, 15.1 ± 0.5
- C#C[C@@H](O)[C@@H]1C=C(CC=S)C1 → C#CC(O)/C=C\C(=C)CC=S: -3.7 ± 0.8, 38.8 ± 0.8
- C[C@@]12C=NC[C@]1(Br)O2 → C[C-]1C=NCC(Br)=[O+]1: 27.3 ± 0.6, 47.0 ± 2.1
- C[C@@H]1C=C[C@H]1CN → C/C=C/C=C/CN: -12.4 ± 0.5, 34.2 ± 0.5
- CC1(NN)CC=N1 → C=C/N=C(\C)NN: -16.7 ± 0.5, 26.6 ± 0.5
- C=C(C)N1SSN1C → C=C(C)N([S-])[N+](C)=S: -9.2 ± 0.6, 18.7 ± 2.1
- FPC1=[O+]CC=C1[S-] → C=CC(=S)C(=O)PF: -14.3 ± 0.6, 16.6 ± 0.6
- O=C1C=PC1 → C=PC=C=O: 4.9 ± 0.4, 29.0 ± 0.3